Computed barriers and reaction energies (gas phase, electronic energies; reactants and products apart; closed-shell steps only; machine-learned potential)

CC(N1OS1)[CH:4]=[CH2:3].NC1=[N:1][NH:2]1>>C[C@@H](N1OS1)[C@@H:4]([N:1]1C(N)=[N:2]1)[CH3:3]
broken N2-H5; formed N1-C4, H5-C3
barrier 21.9 ± 0.8 kcal/mol, energy change -23.8 ± 0.8 kcal/mol

CC(N1OS1)[CH:4]=[CH2:3].NC1=[N:1][NH:2]1>>CC(N1OS1)[CH2:4][CH2:3][N:1]1C(N)=[N:2]1
broken N2-H5; formed N1-C3, H5-C4
barrier 22.7 ± 0.8 kcal/mol, energy change -21.5 ± 0.8 kcal/mol

CC(N1OS1)[CH:4]=[CH2:3].N1C([NH2:1])=[N:2]1>>C[C@@H](N1OS1)[C@@H:4]([N:2]1NC1=[NH:1])[CH3:3]
broken N1-H5; formed N2-C4, H5-C3
barrier 37.4 ± 0.8 kcal/mol, energy change -24.4 ± 0.8 kcal/mol

CC(N1OS1)[CH:4]=[CH2:3].N1C([NH2:1])=[N:2]1>>CC(N1OS1)[CH2:4][CH2:3][N:2]1NC1=[NH:1]
broken N1-H5; formed N2-C3, H5-C4
barrier 39.5 ± 0.8 kcal/mol, energy change -21.0 ± 0.8 kcal/mol

C=C=C[C:1](CC)([OH:2])[F:3]>>C=C=C[C:1](CC)=[O:2].[FH:3]
broken C1-F3, O2-H4; formed F3-H4
barrier 38.5 ± 0.6 kcal/mol, energy change 5.0 ± 0.6 kcal/mol

CC[C:3](F)([CH:2]=C=[CH2:1])[OH:4]>>C([CH3:1])#[CH:2].CC[C:3](F)=[O:4]
broken C2-C3, O4-H5; formed C1-H5
barrier 40.4 ± 0.6 kcal/mol, energy change 3.2 ± 0.6 kcal/mol

C=C=[CH:1][C:2](O)(CC)[F:3]>>C=C=[C:1]=[C:2](O)CC.[FH:3]
broken C1-H4, C2-F3; formed F3-H4
barrier 57.1 ± 0.6 kcal/mol, energy change 24.9 ± 0.6 kcal/mol

CC[C:2](F)(C=C=[CH2:1])[OH:3]>>CC/[C:2](F)=C\C#[CH:1].[OH2:3]
broken C1-H4, C2-O3; formed O3-H4
barrier 73.9 ± 0.6 kcal/mol, energy change 18.8 ± 0.6 kcal/mol

C=C=[CH:1][C:2](F)(CC)[OH:3]>>C=C=[CH2:1].CC[C:2](F)=[O:3]
broken C1-C2, O3-H4; formed C1-H4
barrier 77.0 ± 0.6 kcal/mol, energy change 4.6 ± 0.6 kcal/mol

C=C=C[C:1](F)([OH:2])[CH2:3]C>>C=C=C[C:1](F)=[O:2].C[CH3:3]
broken C1-C3, O2-H4; formed C3-H4
barrier 86.6 ± 0.6 kcal/mol, energy change 4.4 ± 0.6 kcal/mol

C/N=C/[C:1](=[NH:2])[F:3]>>C/N=C/[C:1]#[N:2].[FH:3]
broken C1-F3, N2-H4; formed F3-H4
barrier 57.5 ± 0.4 kcal/mol, energy change 6.4 ± 0.4 kcal/mol

C/N=[CH:1]/[C:2](=N)[F:3]>>CN=[C:1]=[C:2]=N.[FH:3]
broken C1-H4, C2-F3; formed F3-H4
barrier 70.3 ± 0.4 kcal/mol, energy change 48.9 ± 0.4 kcal/mol

FC(/C=N/[CH3:1])=[NH:2]>>F/C(=C/N=[CH2:1])[NH2:2]
broken C1-H3; formed N2-H3
barrier 88.5 ± 0.4 kcal/mol, energy change 4.7 ± 0.4 kcal/mol

C=C[C@H](SN)[O:1][C@H:2](OC)[NH:3]C>>C=CC(SN)[OH:1].CO/[CH:2]=[N:3]\C
broken O1-C2, N3-H4; formed O1-H4
barrier 35.2 ± 0.8 kcal/mol, energy change 11.1 ± 0.8 kcal/mol

C=C[C@@H](O[C@@H:1]([NH:2]C)[O:3]C)SN>>C=CC(O/[CH:1]=[N:2]\C)SN.C[OH:3]
broken C1-O3, N2-H4; formed O3-H4
barrier 45.8 ± 0.8 kcal/mol, energy change 14.9 ± 0.8 kcal/mol

CO[C@@H](O[C@@H](SN)[CH:2]=[CH2:1])[NH:3]C>>CO[C@H]1O[C@@H](SN)[CH2:2][CH2:1][N:3]1C
broken N3-H4; formed C1-N3, C2-H4
barrier 59.0 ± 0.8 kcal/mol, energy change -16.7 ± 0.8 kcal/mol

C=C[C@H](O[C@H:1]([NH:2]C)[O:3]C)SN>>C=CC(O/[CH:1]=[N:2]/C)SN.C[OH:3]
broken C1-O3, N2-H4; formed O3-H4
barrier 61.4 ± 0.8 kcal/mol, energy change 9.5 ± 0.8 kcal/mol

CN[C@H](OC)O[C@H](S[NH2:3])[CH:2]=[CH2:1]>>CN[C@H](OC)O[C@@H]1S[NH:3][C@H:2]1[CH3:1]
broken N3-H4; formed C1-H4, C2-N3
barrier 94.5 ± 0.8 kcal/mol, energy change 1.7 ± 0.8 kcal/mol

C=C[C@H](O[C@H:1](NC)[O:2][CH3:3])SN>>C=CC(O[C:1](NC)=[O:2])SN.[CH4:3]
broken C1-H4, O2-C3; formed C3-H4
barrier 98.8 ± 0.8 kcal/mol, energy change -26.5 ± 0.8 kcal/mol

C1C[C@@H]2C[C@H](C1)[CH2:3][N:2]2[CH3:1]>>C1C[C@@H]([N:2]=[CH2:1])C[C@@H]([CH3:3])C1
broken C1-H4, N2-C3; formed C3-H4
barrier 80.6 ± 2.1 kcal/mol, energy change 1.5 ± 0.6 kcal/mol

CN1[C@@H]2CC[CH2:3][C@@H:2](C2)[CH2:1]1>>CN(C1CC[CH:3]=[CH:2]C1)[CH3:1]
broken C1-C2, C3-H4; formed C1-H4
barrier 114.6 ± 0.7 kcal/mol, energy change 15.1 ± 0.6 kcal/mol

CN1C[C@H:1]2[CH2:2]CC[C@@H]1[CH2:3]2>>CN1C[CH:1]=[CH:2]CCC1[CH3:3]
broken C1-C3, C2-H4; formed C3-H4
barrier 117.8 ± 0.7 kcal/mol, energy change 18.2 ± 0.6 kcal/mol

NCC(N=[O:1])=C1[NH:2][NH:3]1>>NCc1n[o:1][nH:3]c1=[NH:2]
broken N2-N3; formed O1-N3
barrier 16.1 ± 0.6 kcal/mol, energy change -44.2 ± 0.6 kcal/mol

NCC(N=[O:1])=C1N[NH:2]1>>NC/C(=N/[OH:1])C1=[N:2]N1
broken N2-H3; formed O1-H3
barrier 21.4 ± 0.7 kcal/mol, energy change -9.8 ± 0.6 kcal/mol

NCC(N=[O:1])=[C:2]1NN1>>NCC1=N[O:1][C:2]12NN2
formed O1-C2
barrier 31.2 ± 0.6 kcal/mol, energy change -11.8 ± 0.6 kcal/mol

C/[CH:1]=[C:2](\Br)[O:3]C#[N:4]>>C(=[O:3])=[NH:4].C[C:1]#[C:2]Br
broken C1-H5, C2-O3; formed N4-H5
barrier 48.4 ± 0.5 kcal/mol, energy change 4.6 ± 0.5 kcal/mol

C/[CH:1]=C(\Br)[O:2][C:3]#N>>C[CH:1](C(Br)=[O:2])[C:3]#N
broken O2-C3; formed C1-C3
barrier 58.1 ± 0.5 kcal/mol, energy change -37.1 ± 0.5 kcal/mol

C/C=[C:1](\Br)[O:2]C#[N:3]>>C/C=[C:1](\Br)[N:3]=C=[O:2]
broken C1-O2; formed C1-N3
barrier 65.2 ± 0.6 kcal/mol, energy change -31.7 ± 0.5 kcal/mol

C/C=[C:1](\[Br:2])[O:3][C:4]#N>>CC=[C:1]=[O:3].N#[C:4][Br:2]
broken C1-Br2, O3-C4; formed Br2-C4
barrier 68.1 ± 0.5 kcal/mol, energy change 4.9 ± 0.5 kcal/mol

C/[CH:1]=C(\Br)OC#[N:2]>>C[c:1]1c(Br)o[c-][nH+:2]1
broken C1-H3; formed C1-N2, N2-H3
barrier 72.2 ± 0.5 kcal/mol, energy change -1.1 ± 0.5 kcal/mol

NC(F)/C(C#[C:2]Br)=N/[CH3:1]>>NC(F)C(=C=[CH:2]Br)N=[CH2:1]
broken C1-H3; formed C2-H3
barrier 40.8 ± 0.6 kcal/mol, energy change -3.6 ± 0.6 kcal/mol

C/N=C(\C#CBr)[CH:1]([NH2:2])[F:3]>>C/N=C(\C#CBr)[CH:1]=[NH:2].[FH:3]
broken C1-F3, N2-H4; formed F3-H4
barrier 43.8 ± 0.7 kcal/mol, energy change 13.5 ± 0.6 kcal/mol

C/N=[C:1](\C#[C:2]Br)[CH:3](F)[NH2:4]>>CN=[C:1]=C=[CH:2]Br.F[CH:3]=[NH:4]
broken C1-C3, N4-H5; formed C2-H5
barrier 57.2 ± 0.6 kcal/mol, energy change 21.5 ± 0.6 kcal/mol

C/[N:1]=C(\C#CBr)[CH:2](N)F>>C[NH:1]/C(C#CBr)=[C:2](\N)F
broken C2-H3; formed N1-H3
barrier 68.1 ± 0.6 kcal/mol, energy change 3.8 ± 0.6 kcal/mol

CC/[C:1](C)=[CH:2]/F.O=C1ON2C[NH:3]N12>>CC[C:1](C)([CH2:2]F)[N:3]1CN2OC(=O)N21
broken N3-H4; formed C1-N3, C2-H4
barrier 56.8 ± 1.0 kcal/mol, energy change -21.9 ± 0.9 kcal/mol

CC/[C:1](C)=[CH:2]/F.O=C1ON2C[NH:3]N12>>CC[C@H:1](C)[C@@H:2](F)[N:3]1CN2OC(=O)N21
broken N3-H4; formed C1-H4, C2-N3
barrier 76.7 ± 0.9 kcal/mol, energy change -27.3 ± 0.9 kcal/mol

CN[CH2:4][O:3][CH2:2]/C=[CH:1]/C>>CN[CH:4]=[O:3].C[CH2:1]C=[CH2:2]
broken C2-O3, C4-H5; formed C1-H5
barrier 48.5 ± 0.6 kcal/mol, energy change -12.2 ± 0.6 kcal/mol

C/C=C/C[O:1][CH2:2][NH:3]C>>C/C=C/C[OH:1].C[N:3]=[CH2:2]
broken O1-C2, N3-H4; formed O1-H4
barrier 55.5 ± 0.6 kcal/mol, energy change 14.5 ± 0.6 kcal/mol

C/[CH:1]=[CH:2]/COC[NH:3]C>>C[CH:1]1[CH2:2]COC[N:3]1C
broken N3-H4; formed C1-N3, C2-H4
barrier 57.0 ± 0.6 kcal/mol, energy change -16.8 ± 0.6 kcal/mol

C/C=C/C[O:1][CH2:2]NC>>C/C=C/C[OH:1].CN[CH:2]
broken O1-C2, C2-H3; formed O1-H3
barrier 59.5 ± 0.6 kcal/mol, energy change 50.5 ± 0.6 kcal/mol

CNC[O:3][CH2:2]/C=C/[CH3:1]>>C(C=[CH2:2])=[CH2:1].CNC[OH:3]
broken C1-H4, C2-O3; formed O3-H4
barrier 86.7 ± 0.6 kcal/mol, energy change 13.6 ± 0.6 kcal/mol

CO[CH:1]1N[O:2][C:3](C)(C)[O:4]1>>CO/[CH:1]=[NH+]/[O-:2].C[C:3](C)=[O:4]
broken C1-O4, O2-C3
barrier 30.6 ± 0.6 kcal/mol, energy change 32.3 ± 0.6 kcal/mol

CO[CH:1]1[NH:2][O:3][C:4](C)(C)[O:5]1>>CO[C:1]([NH2:2])=[O:5].C[C:4](C)=[O:3]
broken C1-H6, N2-O3, C4-O5; formed N2-H6
barrier 55.6 ± 0.6 kcal/mol, energy change -51.3 ± 0.6 kcal/mol

COC1N[O:1][C:2](C)([CH3:3])O1>>COC(N[OH:1])O[C:2](C)=[CH2:3]
broken O1-C2, C3-H4; formed O1-H4
barrier 70.5 ± 0.6 kcal/mol, energy change 20.9 ± 0.6 kcal/mol

CC1(C)ON[CH:3]([O:2][CH3:1])[O:4]1>>CC(C)(ON[CH:3]=[O:2])[O:4][CH3:1]
broken C1-O2, C3-O4; formed C1-O4
barrier 75.4 ± 0.6 kcal/mol, energy change -2.2 ± 0.6 kcal/mol

FCC[SH:3].N1O[CH:1]=[N:2]1>>FCC[S:3][CH:1]1ON[NH:2]1
broken S3-H4; formed C1-S3, N2-H4
barrier 42.7 ± 0.6 kcal/mol, energy change -7.7 ± 0.6 kcal/mol